Isomers by computed energy, kcal/mol (electronic energies, gas phase; best shapes found; from a machine-learned potential, ±0.6 kcal/mol)

isomer,energy
C=C(N)C(O)C(=C)CC,0.0
CC[C@@H]1CO[C@@H]1C(C)=N,4.9
C/C=C/CO/C=C(/C)N,7.8
C=C(N)[C@H]1OC[C@H]1CC,8.3